Loss of hydrogen sulfide, calculated (gas phase, no zero-point energy; products apart; closed-shell steps only)

(reaction energy, barrier; kJ/mol)
O[SiH2]/C(O)=C/N(S)CCS → O=C(/C=N/CCS)[SiH2]O.S: -3 ± 3, 143 ± 3
C[C@H]1C[C@@H](CS)C(S)=N1 → C=C1CC(C)N=C1S.S: 79 ± 3, 312 ± 3
CC[C@H](COCO)[C@H](C)S → C=CC(CC)COCO.S: 91 ± 3, 291 ± 3
C[C@H]1C[C@@]1(PNS)[C@H](C)S → C=C[C@]1(PNS)C[C@@H]1C.S: 86 ± 3, 289 ± 3
C[C@H]1CC[C@@H](S)OC1 → CC1CC=COC1.S: 79 ± 2, 241 ± 2
CN=C=NN(C)C(N)(O)S → CN=C=NN(C)C(N)=O.S: -51 ± 3, 58 ± 3
COCC(=S)CCS → C=CC(=S)COC.S: 80 ± 2, 291 ± 2
C=C(F)CCC(C)S → C=CCCC(=C)F.S: 91 ± 2, 284 ± 3
CC(S)/N=N/CBr → C/C=N/N=C/Br.S: 45 ± 2, 262 ± 9
C[C@H](N)CC[Si@H](C)S → C=[SiH]CCC(C)N.S: 290 ± 2, 332 ± 2
C[C@H]1NCC(O)(O)[C@@]1(S)Cl → CC1=C(Cl)C(O)(O)CN1.S: 63 ± 3, 296 ± 9
C/N=C(\S)NS → CN=C=[NH+][S-].S: 182 ± 2, 179 ± 2